Isomers, calculated energies in eV (gas phase, electronic energies; best shapes found)

isomer,energy
CC1=CC(=O)C[O+](C)C1,0.00
C=C(C)C(C#[O+])COC,0.11 ± 0.02
C=C(C)C1C(=O)C[O+]1C,0.89 ± 0.02
CC(=C=C=O)C[O+](C)C,1.57 ± 0.02

isomer,energy
COCCCC(=O)SN,0.00
COC(=O)CCC[NH2+][S-],0.11 ± 0.03
COC1(SN)CCCO1,0.25 ± 0.03
CO[C@@H]1OCC[C@@H]1SN,0.34 ± 0.03
C=CCC(O)(OC)SN,0.65 ± 0.03
CO/C(=C/CCO)SN,0.97 ± 0.03
COC(CCCO)=S=N,1.75 ± 0.03

isomer,energy
NC1=C[SiH](S)CC1,0.00
NC1=C[SiH2]C(S)C1,1.26 ± 0.02
N=C1C[SiH2]C(S)C1,1.41 ± 0.02
N[C@@]12C[SiH2][C@@H](C1)S2,1.54 ± 0.02
C/C(N)=C\[SiH2]C=S,2.05 ± 0.02

isomer,energy
CCCC1(C)CC1=C=C=O,0.00
CC[C@H]1[C@]2(C#CO)C[C@]12C,0.97 ± 0.02
CCC[C@]12C[C@@]1(C#CO)C2,1.02 ± 0.02

isomer,energy
N=C1C=C(Br)C(=O)CC1,0.00
NC1=C=C(Br)C(=O)CC1,1.58 ± 0.03
NC1=C=C(Br)C(O)=CC1,2.17 ± 0.03
N=C1CCC2(O)C(Br)=C12,2.79 ± 0.03

isomer,energy
CC[C@@H](Br)[C@@H](F)NO,0.00
CC[C@H](F)[C@H](Br)NO,0.10 ± 0.02
CC[C-](Br)C(F)[NH2+]O,2.88 ± 0.02

isomer,energy
S/N=C1\CC=NSC1,0.00
C1SNC2CC1=NS2,0.55 ± 0.03
C=C1CC(N[S-])[S+]=N1,1.12 ± 0.09
C=C1CC(N=S)SN1,1.14 ± 0.09
C=C1CSNC=S=N1,1.28 ± 0.03

isomer,energy
C/N=C(\C(C)=S)C(C)S,0.00
CC1=C(N(C)S)C(C)S1,0.55 ± 0.03
C/C=C(/C(C)=S)N(C)S,0.58 ± 0.03

isomer,energy
CC(=O)NC(F)Cl,0.00
C/C(O)=N\C(F)Cl,0.49 ± 0.02
C=C(O)NC(F)Cl,1.03 ± 0.02

isomer,energy
N#CN(O)CC=O,0.00
N#CN(O)/C=C/O,0.38 ± 0.02
N=C1ON1CC=O,0.55 ± 0.02
C=CON=C=NO,2.47 ± 0.02